Lowest calculated barriers found (gas phase, no zero-point energy; relative to separate molecules; products apart, ions in contact; closed-shell steps only; machine-learned potential)

Reactant: O=C(O)/C=N/Cc1ccc(Cl)cc1
Product: O.O=C=C=NCc1ccc(Cl)cc1
Reaction energy: 58.9 ± 0.9 kcal/mol
Barrier: 84.7 ± 1.0 kcal/mol

Reactant: O=C(O)/C=N/Cc1ccc(Cl)cc1
Product: O=C(O)/C=N/C=C1\C=CC(Cl)=CC1
Reaction energy: 23.7 ± 0.9 kcal/mol
Barrier: 88.7 ± 0.9 kcal/mol

Reactant: C=NCc1ccc(C)cc1.O=[O+][O-]
Product: C#[N+]Cc1ccc(C)cc1.[O-]OO
Reaction energy: 18.4 ± 2.2 kcal/mol
Barrier: 25.0 ± 2.2 kcal/mol